Retro-[2+2] cycloaddition, calculated reaction energy and barrier (electronic energies, gas phase; products apart; closed-shell steps only)

(reaction energy, barrier; kJ/mol)
CC1(NO)CCO1 → C=C(C)NO.C=O: 71 ± 2, 154 ± 2
C/C(N)=C1/C(=O)OC1C → CC(N)=C=C=O.CC=O: 158 ± 3, 254 ± 3
C=C1[C@H](O)O[C@H]1[C@@H](C)N → C=C=CC(C)N.O=CO: 21 ± 3, 260 ± 3
O=C1CC(O)C1=S → C=CO.O=C=C=S: 182 ± 9, 197 ± 2
CC1CC([SiH3])=N1 → C=CC.N#C[SiH3]: -40 ± 2, 251 ± 9
CC1(NO)CCO1 → C=C.CC(=O)NO: -13 ± 2, 234 ± 2